Reactions found by calculation (gas phase, electronic energies; relative to separate molecules; closed-shell steps only; machine-learned potential)

reactant: C(=[CH2:3])[OH:4].C=C/[CH:1]=[CH:2]/NC(C)=O
product: C=C[CH:1]([CH2:2]NC(C)=O)[CH2:3]C=[O:4]
bonds: broken O4–H5; formed C1–C3, C2–H5
reaction energy: -25.3 ± 0.8 kcal/mol
barrier: 37.0 ± 0.8 kcal/mol

reactant: C(=C\[CH:1]=[CH2:2])/c1ccncc1.C(=[CH2:3])[OH:4]
product: C([CH2:3][CH:1](/C=C/c1ccncc1)[CH3:2])=[O:4]
bonds: broken O4–H5; formed C1–C3, C2–H5
reaction energy: -28.9 ± 0.9 kcal/mol
barrier: 28.9 ± 0.9 kcal/mol

reactant: C(=[CH2:3])[OH:4].C=C/[CH:2]=[CH:1]/c1ccncc1
product: C=C[CH:2]([CH2:1]c1ccncc1)[CH2:3]C=[O:4]
bonds: broken O4–H5; formed C1–H5, C2–C3
reaction energy: -24.8 ± 0.9 kcal/mol
barrier: 30.1 ± 0.9 kcal/mol

reactant: C=C/[CH:1]=[CH:2]\CC(C)=O.[OH2:3]
product: C=C[CH2:1][CH:2](CC(C)=O)[OH:3]
bonds: broken O3–H4; formed C1–H4, C2–O3
reaction energy: -12.6 ± 0.4 kcal/mol
barrier: 56.5 ± 0.4 kcal/mol

reactant: CC(=O)C/C=C\[CH:2]=[CH2:1].[OH2:3]
product: CC(=O)C/C=C\[CH:2]([CH3:1])[OH:3]
bonds: broken O3–H4; formed C1–H4, C2–O3
reaction energy: -10.6 ± 0.4 kcal/mol
barrier: 58.6 ± 0.4 kcal/mol

reactant: CC(=O)C/C=C\[CH:2]=[CH2:1].[OH2:3]
product: CC(=O)C/C=C\[CH2:2][CH2:1][OH:3]
bonds: broken O3–H4; formed C1–O3, C2–H4
reaction energy: -8.5 ± 0.4 kcal/mol
barrier: 58.6 ± 0.4 kcal/mol

reactant: CC(=O)C/[CH:2]=C\C=[CH2:1].[OH2:3]
product: CC(=O)C[CH2:2]/C=C\[CH2:1][OH:3]
bonds: broken O3–H4; formed C1–O3, C2–H4
reaction energy: -7.1 ± 0.4 kcal/mol
barrier: 60.9 ± 0.4 kcal/mol

reactant: CC(=O)C/[CH:2]=C\C=[CH2:1].[OH2:3]
product: CC(=O)C[CH2:2]/C=C/[CH2:1][OH:3]
bonds: broken O3–H4; formed C1–O3, C2–H4
reaction energy: -8.9 ± 0.4 kcal/mol
barrier: 75.0 ± 0.4 kcal/mol